Retro-[4+2] cycloaddition, calculated reaction energy and barrier (gas phase, electronic energies; products apart; closed-shell steps only; ±3 kJ/mol)

(reaction energy, barrier; kJ/mol)
CC1CC(C)(C)C(F)=C=N1 → C/C=N/C#CF.C=C(C)C: 148, 236
CC1(OO)N=NOCS1 → C/C(=N/N=O)OO.C=S: 122, 178
COC1C=C(N)COC1 → C=C(N)/C=C/OC.C=O: 110, 225
C[C@H]1OC(O)=N[C@@H](C)O1 → C/C=N/C(=O)O.CC=O: 61, 112
C=NCC1=C=CNCC1 → C#CC(=C)CN=C.C=N: 70, 177
CCOC1(Cl)CN=C=C(N)O1 → C=NC#CN.CCOC(=O)Cl: -9, 143
CC1=C=C(O)OCC1N → C=CN.CC#CC(=O)O: -50, 135
CC1CC(C)(C)C(F)=C=N1 → C=CC.CC(C)=C(F)C#N: -85, 88
BrC1=NNCCS1 → C=C.N=NC(=S)Br: 200, 248
CC1(O)C=CONC1 → C/C(O)=C/C=O.C=N: -85, 123